Calculated relative energies of isomers, kJ/mol (gas phase, electronic energies; best shapes found)

O=C/C(O)=N\O < O=NC(=O)CO < O=[NH+]/C([O-])=C/O
0, 90 ± 9, 106 ± 9

---

C=N/C=C/N(C)C#N < CN(C#N)C1C=NC1 < CN1[C]NC2=NCC21
0, 42 ± 2, 150 ± 2

---

C=C1CCNC(C)C1 < C[C@]12CCN[C@H](C1)C2 < C=CC(=C)CC(C)N < C=C(C)CC/N=C/C < C=NC(C)CC(=C)C < C=CNCCC(=C)C
0, 45 ± 2, 52 ± 2, 55 ± 2, 67 ± 2, 76 ± 2

---

C=C(C/C(C)=N\O)OCC ≈ C=C1CC(C)(OCC)ON1 < CCOC1(C)CC(=NO)C1 < C=C(CC(=C)OCC)NO
0, 0, 34 ± 3, 59 ± 3

---

NC(Cl)CCC[O-] < NC(Cl)C[CH-]CO < NC(Cl)CC[CH-]O
0, 110 ± 2, 174 ± 2

---

CCC(S)(C=C=O)CN < CCC1(CN)S/C1=C/O < CCC(S)(C#CO)CN
0, 41 ± 3, 123 ± 3

---

C=C(CC)/C(CC)=N\O < CCC1=NOC1(C)CC < CC/C(C)=C(\CC)N=O < C=C(CC)/C(=C\C)NO
0, 14 ± 3, 41 ± 3, 54 ± 3

---

CC1=NC(F)CC1 < CC1(F)CCC=N1 < CC1=NCC(F)C1 < CC1=CCC(F)N1 < C/C=C(C)\N=C\F
0, 3 ± 2, 11 ± 2, 14 ± 2, 78 ± 2

---

C[C@@H]1N=CN(S)[C@]1(C)Br < C/C=N/CS/N=C(\C)Br < C=N[C@@H](C)[C@@](C)(Br)N=S
0, 76 ± 9, 175 ± 9

---

CP(C)C(Cl)CCC[O-] < CP(C)OCCC[CH-]Cl < CP(C)C(Cl)C[CH-]CO
0, 56 ± 3, 99 ± 3